Calculated reaction energies (gas phase, no zero-point energy; reactants and products apart; machine-learned potential)

N[C@]1(S)CC=N[C@@H](C(=O)F)C1

| product | reaction energy (kJ/mol) | kind |
|---|---|---|
| [NH3+][C@]1([S-])CC=N[C@@H](C(=O)F)C1 | 96 ± 3 | [1,3] hydrogen shift |
| N=C1CC=NC(C(=O)F)C1.S | 67 ± 3 | loss of hydrogen sulfide |
| N[C@@]12C[C@H](C(=O)F)N[C@@H](C1)S2 | 18 ± 3 |  |
| N.O=C(F)C1CC(S)=CC=N1 | 52 ± 3 | loss of ammonia |

* * *

O=C=C=C(O)CO

| product | reaction energy (kJ/mol) | kind |
|---|---|---|
| O=C=CC(=O)CO | -86 ± 1 | [1,3] hydrogen shift |
| OC1=C=C(O)OC1 | 51 ± 1 |  |
| C=O.O=CC#CO | 178 ± 1 | loss of formaldehyde |
| O=C(O)C1=C(O)C1 | 22 ± 1 |  |
| OC#CC1(O)CO1 | 166 ± 1 |  |

* * *

C#CC#CN=C.FC1=CC1S

| product | reaction energy (kJ/mol) | kind |
|---|---|---|
| C#CC1=C=NC[C@H]2[C@@H](S)[C@@]12F | -227 ± 3 | [4+2] cycloaddition |
| C=NC1=C=C=C[C@H]2[C@@H](S)[C@@]12F | -183 ± 3 | [4+2] cycloaddition |
| C=NC1=C=C=C[C@]2(F)[C@@H](S)[C@H]12 | -198 ± 3 | [4+2] cycloaddition |
| C=NC1=CC(S)C(F)=CC#C1 | -318 ± 3 |  |
| C=C=C=C(N=C)SC1C=C1F | -131 ± 3 | addition |
| C=NC=C=C=CSC1C=C1F | -130 ± 3 | addition |

* * *

C[C@](O)(Cl)[C@H]1CC=N1

| product | reaction energy (kJ/mol) | kind |
|---|---|---|
| CC(=O)C1CC=N1.Cl | 47 ± 2 | loss of hydrogen chloride |
| C=C/N=C/C(C)(O)Cl | -28 ± 2 | ring opening |
| C[C@@]1(O)N=CC[C@@H]1Cl | -95 ± 2 |  |
| C1=NCC1.CC(=O)Cl | 53 ± 2 |  |
| C1=NCC1.C=C(O)Cl | 139 ± 2 |  |
| [C-]#[N+][C@H](C)[C@@](C)(O)Cl | -27 ± 2 |  |
| C=C(Cl)C1CC=N1.O | 86 ± 2 | loss of water |